Calculated reactions, lowest barriers found (gas phase, no zero-point energy; products apart; from a machine-learned potential, ±0.6 kcal/mol)

CCCO/C(O)=C\Br

| product | barrier (kcal/mol) | reaction energy (kcal/mol) | kind |
|---|---|---|---|
| CCCO.O=C=CBr | 43 | 18 |  |
| CCCOC(=O)CBr | 45 | -28 | [1,3] hydrogen shift |

CC(F)C(C)(C)C(O)=S

| product | barrier (kcal/mol) | reaction energy (kcal/mol) | kind |
|---|---|---|---|
| CC(F)C(C)(C)C(=O)S | 29 | -2 | [1,3] hydrogen shift |
| C=CF.CC(C)=C(O)S | 60 | 42 |  |
| CC(C)C(C)F.O=C=S | 84 | -9 |  |
| CC1(C)C(=S)CC1F.O | 95 | 29 | loss of water |